Computed reactions, easiest found (gas phase, electronic energies; products apart; from a machine-learned potential)

# CC1(C([SiH3])=S)COS1
  C=O.CC1=C([SiH3])SS1   barrier 103 ± 2 kJ/mol; energy change -47 ± 2 kJ/mol
  CC1(S)CO[SiH2]C1=S   barrier 204 ± 9 kJ/mol; energy change -259 ± 2 kJ/mol
  CC1(C(=[SiH2])S)COS1   barrier 232 ± 2 kJ/mol; energy change 79 ± 2 kJ/mol
# FC/C=C1/CO[SiH](Cl)N1
  C=CC1=N[SiH](Cl)OC1.F   barrier 120 ± 3 kJ/mol; energy change 45 ± 3 kJ/mol
  C=C[C@]1(F)CO[Si@@H](Cl)N1   barrier 210 ± 3 kJ/mol; energy change -11 ± 3 kJ/mol
  F/C=C\C1=N[SiH](Cl)OC1.[H][H]   barrier 297 ± 3 kJ/mol; energy change 157 ± 3 kJ/mol
  FCCC1=N[SiH](Cl)OC1   barrier 300 ± 3 kJ/mol; energy change -2 ± 3 kJ/mol
  N=C1CO[Si@H](Cl)[C@@H]1CF   barrier 300 ± 3 kJ/mol; energy change 64 ± 3 kJ/mol
  Cl.FC/C=C1/CO[SiH]=N1   barrier 336 ± 3 kJ/mol; energy change 354 ± 3 kJ/mol